Easiest reactions found, calculated (electronic energies, gas phase; reactants and products apart; closed-shell steps only; machine-learned potential)

Reactions of CCSC1=CNCN1
→ C=C.S=C1CNCN1: barrier 175 ± 2 kJ/mol, ΔE = 27 ± 2 kJ/mol
→ CCSC1=C[N-]C[NH2+]1: barrier 243 ± 2 kJ/mol, ΔE = 107 ± 2 kJ/mol
→ CCSC1=C[NH2+]C[N-]1: barrier 244 ± 2 kJ/mol, ΔE = 120 ± 2 kJ/mol
→ CCSC1[C]NCN1: barrier 249 ± 2 kJ/mol, ΔE = 113 ± 2 kJ/mol
→ C=NC(C=N)SCC: barrier 292 ± 2 kJ/mol, ΔE = 32 ± 2 kJ/mol

Reactions of C=CNC(N)C(C)=S
→ C/C(=C/N)SCC=N: barrier 119 ± 2 kJ/mol, ΔE = -28 ± 2 kJ/mol
→ C/C(=C\N)SCC=N: barrier 120 ± 2 kJ/mol, ΔE = -22 ± 2 kJ/mol
→ CC(=S)C=N.CC=N: barrier 173 ± 2 kJ/mol, ΔE = 50 ± 2 kJ/mol
→ C=C1S[C@@H](C)N[C@H]1N: barrier 179 ± 2 kJ/mol, ΔE = -60 ± 2 kJ/mol
→ C/C(S)=C/N.C=C=N: barrier 220 ± 3 kJ/mol, ΔE = 92 ± 2 kJ/mol
→ C=CNC(N)C(=C)S: barrier 262 ± 2 kJ/mol, ΔE = 16 ± 2 kJ/mol
→ C/C=N/C(N)C(C)=S: barrier 272 ± 2 kJ/mol, ΔE = -15 ± 2 kJ/mol

Reactions of NC1=NCS[C]1.NCCC(O)F
→ NCC[C@@](O)(F)[C@@H]1SCN=C1N: barrier 78 ± 4 kJ/mol, ΔE = -266 ± 4 kJ/mol
→ NCC[C@@H](F)[C@@]1(O)SCN=C1N: barrier 156 ± 4 kJ/mol, ΔE = -230 ± 4 kJ/mol

Reactions of CC(=S)OC(=S)C1=CN(C)C1
→ C=C(/C=N/C)C(=S)OC(C)=S: barrier 112 ± 3 kJ/mol, ΔE = -61 ± 3 kJ/mol
→ C=C([S-])O/C(S)=C1\C=[N+](C)C1: barrier 147 ± 3 kJ/mol, ΔE = 142 ± 3 kJ/mol
→ CN1C=C2C(=S)O[C@@](C)(S)[C@H]21: barrier 192 ± 3 kJ/mol, ΔE = -1 ± 3 kJ/mol
→ CN1CC2=C3O[C@@](C)(SS3)[C@H]21: barrier 220 ± 3 kJ/mol, ΔE = 120 ± 3 kJ/mol
→ C=C1OC(C2=CN(C)C2)SS1: barrier 304 ± 3 kJ/mol, ΔE = 17 ± 3 kJ/mol

Reactions of N=C=CC/C=C1\CS1
→ [NH+]#CC1CC=C([S-])C1: barrier 115 ± 2 kJ/mol, ΔE = 48 ± 9 kJ/mol
→ N#C[C@@H]1C[C@@H]1[C@H]1CS1: barrier 141 ± 2 kJ/mol, ΔE = -119 ± 2 kJ/mol
→ CC(=S)/C=C/C=C=N: barrier 209 ± 2 kJ/mol, ΔE = -84 ± 2 kJ/mol
→ N#CCC/C=C1\CS1: barrier 276 ± 2 kJ/mol, ΔE = -114 ± 2 kJ/mol

Reactions of CCCCC(=O)N(C)O
→ C=NC(=O)CCCC.O: barrier 287 ± 3 kJ/mol, ΔE = -61 ± 3 kJ/mol
→ CCC/C=C(\[O-])[NH+](C)O: barrier 293 ± 3 kJ/mol, ΔE = 133 ± 3 kJ/mol

Reactions of CCOC(C)(CC)C(C)=O
→ C=C.CCO/C(C)=C(/C)O: barrier 263 ± 2 kJ/mol, ΔE = 147 ± 2 kJ/mol
→ C/C=C(\C)C(C)=O.CCO: barrier 289 ± 2 kJ/mol, ΔE = 56 ± 2 kJ/mol
→ C=C(O)C(C)(CC)OCC: barrier 291 ± 2 kJ/mol, ΔE = 52 ± 2 kJ/mol
→ CC=O.CC[C@@]1(C)O[C@H]1C: barrier 315 ± 2 kJ/mol, ΔE = 114 ± 2 kJ/mol
→ CC[C@@]1(C)O[C@H](C)O[C@@H]1C: barrier 326 ± 2 kJ/mol, ΔE = -27 ± 2 kJ/mol
→ CCOCC(C)(C)C(C)=O: barrier 423 ± 2 kJ/mol, ΔE = 1 ± 2 kJ/mol

Reactions of C=C(C=O)C(=O)CS
→ O=CC1=C([O-])C[SH+]C1: barrier 118 ± 2 kJ/mol, ΔE = 106 ± 2 kJ/mol
→ C=C(C=O)C1(O)CS1: barrier 157 ± 2 kJ/mol, ΔE = 33 ± 2 kJ/mol
→ C=S.CC(=C=O)C=O: barrier 207 ± 2 kJ/mol, ΔE = 100 ± 2 kJ/mol
→ C=C(C=O)/C(O)=C/S: barrier 284 ± 2 kJ/mol, ΔE = 18 ± 2 kJ/mol
→ C=CC(=O)CSC=O: barrier 303 ± 2 kJ/mol, ΔE = -20 ± 2 kJ/mol